Loss of methanethiol, calculated barrier and reaction energy (electronic energies, gas phase; products apart; closed-shell steps only; from a machine-learned potential, ±3 kJ/mol)

barrier, reaction energy in kJ/mol
CSC1(O)CCO1 | CS.O=C1CCO1 | 157 | -10
C=C(NCC)C(C)(O)SC | C=C(NCC)C(C)=O.CS | 190 | 31
CSC(N)(/C=N\CN)CO | CS.NCN=C=C(N)CO | 221 | 115
CSC(N)C#N | CS.N#CC=N | 215 | 89
C=C1CCC[Si]1(O)SC | C=C1CCC=[Si]1O.CS | 330 | 310
CC[C@H](C)[C@H](NO)SC | CCC(C)/C=N\O.CS | 213 | 40
CS[C@]1(F)N[C@@H]1F | CS.FC1=NC1F | 259 | 125
C=C(NCC)C(C)(O)SC | C=C(O)C(=C)NCC.CS | 241 | 91